Computed activation energies (gas phase, electronic energies; relative to separate molecules; ±0.9 kcal/mol)

CSCOCCl.OC1=C(F)SC1
* CSCOCCl.O=C1CSC1F, Ea = 43 kcal/mol
* CSC[C@]1(O)CS[C@]1(F)OCCl, Ea = 68 kcal/mol